Easiest reactions found, calculated (gas phase, no zero-point energy; products apart; ±0.6 kcal/mol)

C=NC(=O)C(C)CCC

| product | barrier (kcal/mol) | reaction energy (kcal/mol) |
|---|---|---|
| C/C=C\CC.CN=C=O | 49.0 | 10.9 |
| C=CCCC.CN=C=O | 51.1 | 11.9 |
| C=N/C(O)=C(\C)CCC | 72.4 | 12.0 |
| C#N.CCCC(C)C=O | 75.8 | 13.6 |
| C[C@H]1CN=C(O)[C@@H](C)C1 | 78.2 | -18.8 |
| C=N[C@]1(O)CCC[C@H]1C | 81.5 | -1.0 |
| CCCC1CCNC1=O | 88.3 | -26.4 |